Calculated relative energies of isomers, kcal/mol (gas phase, no zero-point energy; best shapes found)

isomer,energy
CCN(C#N)PC,0
CCN=C=NPC,4 ± 1
CCN(C#[NH+])[P-]C,49 ± 2